Easiest calculated reactions found for FCC1CCC1, by partner (gas phase, no zero-point energy; reactants and products apart; closed-shell steps only; machine-learned potential)

- ammonia → F.NCC1CCC1 (barrier 271 ± 2 kJ/mol, reaction energy -7 ± 2 kJ/mol)
- dimethylborane → CB(C)F.CC1CCC1 (barrier 174 ± 3 kJ/mol, reaction energy -237 ± 3 kJ/mol)
- hydrogen sulfide → F.SCC1CCC1 (barrier 245 ± 2 kJ/mol, reaction energy -37 ± 2 kJ/mol)
- hydrogen cyanide → F/C=N\CC1CCC1 (barrier 300 ± 2 kJ/mol, reaction energy -46 ± 2 kJ/mol)
- 1,3-butadiene → C=C[C@H](C)[C@@H](F)C1CCC1 (barrier 231 ± 9 kJ/mol, reaction energy -98 ± 3 kJ/mol)